Lowest calculated barriers found (gas phase, electronic energies; products apart; closed-shell steps only)

Reactions of S=C=C1C=CO1

| product | reaction energy (kcal/mol) | barrier (kcal/mol) |
|---|---|---|
| O=CC=C=C=S | -24 ± 1 | 25 ± 2 |
| [S-]C1=C=[O+]C=C1 | 6 ± 2 | 41 ± 1 |

---

Reactions of C=C(C)C(Cl)CCCCl

| product | reaction energy (kcal/mol) | barrier (kcal/mol) |
|---|---|---|
| C=CCCl.CC(C)=CCl | 25 ± 1 | 59 ± 1 |
| C=C(C)/C=C\CCCl.Cl | 19 ± 1 | 61 ± 1 |
| C=CCC(Cl)C(=C)C.Cl | 19 ± 1 | 62 ± 1 |
| C=C1CCCCC1Cl.Cl | -2 ± 1 | 72 ± 1 |
| C[C@@H]1C[C@H](Cl)CC[C@@H]1Cl | -24 ± 1 | 97 ± 1 |
| CC1(C)[C@@H](CCl)C[C@H]1Cl | 0 ± 1 | 98 ± 1 |
| C[C@@H]1C[C@H](Cl)CC[C@H]1Cl | -24 ± 1 | 100 ± 1 |

---

Reactions of CC1=C[C@@H](S)[C@H]1C

| product | reaction energy (kcal/mol) | barrier (kcal/mol) |
|---|---|---|
| C/C=C(C)\C=C\S | -9 ± 1 | 34 ± 1 |
| C=C1C=CC1C.S | 24 ± 1 | 63 ± 1 |
| CC/C(C)=C\C=S | -11 ± 1 | 64 ± 1 |
| C[C@@H]1C=C[C@]1(C)S | 3 ± 1 | 65 ± 2 |

---

Reactions of C/[O+]=C(/CCN)OC(C)(C)C

| product | reaction energy (kcal/mol) | barrier (kcal/mol) |
|---|---|---|
| C/[O+]=C(/CCN)OCC(C)C | 4 ± 1 | 37 ± 1 |

---

Reactions of C=C(CC)[C@]1(CC)[C@H](C)[C@@H]1C

| product | reaction energy (kcal/mol) | barrier (kcal/mol) |
|---|---|---|
| C=CC(C)/C(CC)=C(/C)CC | -3 ± 1 | 55 ± 1 |

---

Reactions of CCC/C(C)=C(\C)[SiH3]

| product | reaction energy (kcal/mol) | barrier (kcal/mol) |
|---|---|---|
| C=C.C=C(C)C(C)[SiH3] | 26 ± 1 | 60 ± 1 |
| C=C([SiH3])C(C)CCC | 1 ± 1 | 79 ± 2 |